Easiest reactions found, calculated (gas phase, electronic energies; machine-learned potential, ±0.6 kcal/mol)

From FC1=CC(Cl)(Br)SCO1

| product | barrier (kcal/mol) | reaction energy (kcal/mol) |
|---|---|---|
| FC1(Cl)C=C(Br)SCO1 | 37.6 | -5.3 |
| O=C(F)/C=C(/Br)SCCl | 47.7 | -13.9 |
| FC1=CC(Cl)(SBr)CO1 | 54.5 | -4.0 |